Calculated barriers (electronic energies, gas phase; closed-shell steps only)

reaction, barrier (eV)
C=C=C1NNCCC1N>>C=CC(=N)C(N)CC=N  2.19 ± 0.03
C=C=C1NNCCC1N>>CC#CNNCCC=N  2.46 ± 0.03
C=C=C1NNCCC1N>>C=C=C(NN=C)C(C)N  4.68 ± 0.03
C=CCP(N)SC>>C=CC.CSP=N  1.86 ± 0.02
C=CCP(N)SC>>C=CCP=N.CS  2.35 ± 0.02
C=CCP(N)SC>>C=C/C=P/SC.N  2.52 ± 0.02
C=CCP(N)SC>>C=CCP([S-])[NH2+]C  3.25 ± 0.02
C=CCP(N)SC>>CSP1CCCN1  3.36 ± 0.02
CC(C)(Cl)CC1CC1>>C=C(C)CC1CC1.Cl  2.14 ± 0.03
CC(C)(Cl)CC1CC1>>CC(C)=CC1CC1.Cl  2.20 ± 0.02
CC(C)(Cl)CC1CC1>>CC(C)C(Cl)C1CC1  2.82 ± 0.03
CC(C)(Cl)CC1CC1>>C=CCCC(C)(C)Cl  3.01 ± 0.09
CC(C)(Cl)CC1CC1>>C/C=C/CC(C)(C)Cl  3.04 ± 0.09
CC(C)(Cl)CC1CC1>>CC/C=C/C(C)(C)Cl  3.39 ± 0.02